[3,3] sigmatropic shift, calculated barrier and reaction energy (electronic energies, gas phase; closed-shell steps only; ±0.6 kcal/mol)

(barrier, reaction energy; kcal/mol)
ClC#CCSC1=CC1 → C=C=C(Cl)C1CC1=S: 24, -24
C#CC(=O)C(C)(ON)C(=C)C → C/C(CC=C=C=O)=C(/C)ON: 31, -1
C=C(OC=O)C(S)=C=N → C=C=C(S)C(=N)OC=O: 35, 0
C/C=C/CC(=O)C(=O)C(C)=N → C=CC(C)OC(=C=O)C(C)=N: 46, 24
C=COC(=S)C(=C)CC → CCC(=C=S)CCC=O: 48, -2
C=CC1(C/C=C\O)CS1 → C=CC(O)C/C=C1\CS1: 56, 10